Computed activation energies (gas phase, electronic energies; closed-shell steps only; from a machine-learned potential)

From C=CC(=O)OCc1ccccc1
  C=C[C@]12OCC3=C[C@H](C=C[C@H]31)O2   activation energy 79.5 ± 0.5 kcal/mol
  C=C[C]O.O=Cc1ccccc1   activation energy 98.4 ± 0.5 kcal/mol
  C=C=C1OC[C@H]2C=CC=C[C@@H]2O1   activation energy 108.4 ± 0.5 kcal/mol

From C#CCCOC(=O)/C=C/Br
  O=C1OCC=C=CC1CBr   activation energy 55.6 ± 0.8 kcal/mol
  C#CCC=O.O=C=CCBr   activation energy 67.4 ± 0.7 kcal/mol
  C#CC=C.O=C(O)/C=C/Br   activation energy 69.8 ± 0.7 kcal/mol
  Br/C=C/C1OC=C=CCO1   activation energy 75.5 ± 0.7 kcal/mol
  C#CCC=O.O[C]/C=C/Br   activation energy 102.6 ± 0.7 kcal/mol
  BrC1C=C2OC=C1CCO2   activation energy 103.1 ± 0.8 kcal/mol

From CS(=O)(=O)COC(=O)/C=C/O
  CS(=O)(=O)COC(=O)CC=O   activation energy 59.1 ± 0.8 kcal/mol
  CS(=O)(=O)C=O.O=C=CCO   activation energy 63.9 ± 0.8 kcal/mol
  C=S(=O)(O)COC(=O)/C=C/O   activation energy 64.0 ± 0.8 kcal/mol
  C=S1(=O)COC(O)(/C=C/O)O1   activation energy 64.5 ± 0.8 kcal/mol
  C=S1(=O)COC(=O)CC(O)O1   activation energy 73.2 ± 0.8 kcal/mol

From CC(=O)N/C=C/C(=O)OCOC(F)(F)F
  CC(=O)/N=C\CC(=O)OCOC(F)(F)F   activation energy 81.6 ± 1.1 kcal/mol
  C.O=C=N/C=C/C(=O)OCOC(F)(F)F   activation energy 86.8 ± 1.1 kcal/mol

From C=CC(=O)OCC(C)=O
  C=CC1(O)OC=C(C)O1   activation energy 48.0 ± 0.4 kcal/mol
  C=CC1(O)OCC(=C)O1   activation energy 57.0 ± 0.4 kcal/mol
  C=C1COC(=O)CCO1   activation energy 64.6 ± 0.4 kcal/mol
  CC(=O)COC1=CCO1   activation energy 65.0 ± 0.4 kcal/mol
  C=CC(=O)OCC(=C)O   activation energy 69.4 ± 0.4 kcal/mol
  C=C=C1OCC(C)(O)O1   activation energy 69.7 ± 0.4 kcal/mol
  C=C=C(O)OCC(C)=O   activation energy 79.3 ± 0.4 kcal/mol

From COC(=O)/C=C\S
  CO/C(O)=C/C=S   activation energy 8.7 ± 0.5 kcal/mol
  CO.O=C=CC=S   activation energy 35.5 ± 0.5 kcal/mol
  COC1=CC(S)O1   activation energy 66.3 ± 0.5 kcal/mol
  C=O.O=C=CCS   activation energy 74.8 ± 0.5 kcal/mol
  COC(O)=C=CS   activation energy 76.8 ± 0.5 kcal/mol

From O=C(/C=C\Cc1ccccc1)OCOC(F)(F)F
  C=C/C=C(/OCOC(F)(F)F)Oc1ccccc1   activation energy 76.1 ± 1.3 kcal/mol

From C=CC(=O)OC[SiH3]
  C=CC1OC[SiH2]O1   activation energy 50.7 ± 0.5 kcal/mol
  CC1[SiH2]COC1=O   activation energy 56.1 ± 0.5 kcal/mol
  O=C1CC[SiH2]CO1   activation energy 58.0 ± 0.5 kcal/mol
  C/C=C1/OC[SiH2]O1   activation energy 58.9 ± 0.5 kcal/mol
  C=CC(=O)O[SiH2]C   activation energy 65.1 ± 0.5 kcal/mol
  C=C=C(O)OC[SiH3]   activation energy 78.4 ± 0.5 kcal/mol
  C=CC1(O)OC[SiH2]1   activation energy 78.5 ± 2.1 kcal/mol